Calculated relative energies of isomers, kcal/mol (gas phase, no zero-point energy; best shapes found; from a machine-learned potential)

isomer,energy
OCC1=C(F)COCO1,0.0
OCC1=C(CF)OCO1,1.9 ± 0.6
CO/C=C(/F)C(=O)CO,3.7 ± 0.6

isomer,energy
CCCC/C(C)=C\P,0.0
C[C@H]1CC[C@]1(C)CP,4.1 ± 0.6
C=CCCC(C)CP,4.5 ± 0.6

isomer,energy
CBN1C[C@H](C)S[C@H]1CC,0.0
CBNCC(C)S/C=C/C,11.6 ± 0.7
CB=NCC(C)SCCC,13.0 ± 0.7
CBNCC(C)S/C=C\C,13.2 ± 0.7
C=CCN(BC)C(S)CC,22.6 ± 0.7
CB[NH+]1C[C-](C)SC1CC,93.0 ± 0.7

isomer,energy
FCC1CS1,0.0
C=C(S)CF,3.0 ± 0.3
FC/C=C/S,3.6 ± 0.3
F/C=C/CS,4.0 ± 0.3
FC/C=C\S,4.0 ± 0.3
C=[S+][CH-]CF,36.2 ± 0.4